Computed reactions, easiest found (gas phase, electronic energies; reactants and products apart)

C=CC(C)(C)CSBO
* CC1B(O)SCC1(C)C, activation energy 28.3 ± 0.7 kcal/mol, reaction energy -29.7 ± 0.6 kcal/mol
* BO.C=CC(C)(C)C=S, activation energy 59.5 ± 0.6 kcal/mol, reaction energy +48.8 ± 0.6 kcal/mol
* CC1(C)CCOBSC1, activation energy 65.6 ± 0.6 kcal/mol, reaction energy -7.5 ± 0.6 kcal/mol
* CC1(C)CC1CSBO, activation energy 76.5 ± 0.7 kcal/mol, reaction energy +4.7 ± 0.6 kcal/mol


C/C(O)=C/CN.C/C=C(\S)CN
* CC(=O)[C@H](CN)[C@@H](C)[C@H](S)CN, activation energy 34.8 ± 0.8 kcal/mol, reaction energy -24.4 ± 0.8 kcal/mol  (addition)
* C[C@H](O)[C@@H](CN)[C@H](C)C(=S)CN, activation energy 36.3 ± 0.8 kcal/mol, reaction energy -14.3 ± 0.8 kcal/mol  (addition)
* C=C(O)[C@H](CN)[C@](S)(CC)CN, activation energy 50.9 ± 0.8 kcal/mol, reaction energy -9.3 ± 0.8 kcal/mol  (addition)


O=CC1=[PH]=C1.O=NCC1CN1
* O=CC1=P([NH+]([O-])CC2CN2)=C1, activation energy 8.7 ± 0.8 kcal/mol, reaction energy -23.8 ± 0.8 kcal/mol  (addition)
* CC1CN1.O=CC1=CP1N=O, activation energy 45.1 ± 0.8 kcal/mol, reaction energy -9.6 ± 2.1 kcal/mol
* O=NC[C@]1([C@@H]2P/C2=C/O)CN1, activation energy 47.7 ± 0.8 kcal/mol, reaction energy -34.0 ± 0.8 kcal/mol  (addition)


CC[C@](C)(N)[C@H](C)C(C)=O
* CC[C@]1(C)N[C@@](C)(O)[C@H]1C, activation energy 48.6 ± 0.7 kcal/mol, reaction energy +11.5 ± 0.7 kcal/mol
* CCC(C)(N)/C(C)=C(/C)O, activation energy 72.2 ± 0.7 kcal/mol, reaction energy +15.6 ± 0.7 kcal/mol  ([1,3] hydrogen shift)
* C=C(CC)C(C)C(C)=O.N, activation energy 79.3 ± 0.7 kcal/mol, reaction energy +15.4 ± 0.7 kcal/mol  (loss of ammonia)
* C.CCC(C)(N)C(C)=C=O, activation energy 97.3 ± 0.7 kcal/mol, reaction energy +25.1 ± 0.7 kcal/mol  (loss of methane)
* CC.CC(=N)C(C)C(C)=O, activation energy 100.7 ± 0.7 kcal/mol, reaction energy +14.1 ± 0.7 kcal/mol  (loss of ethane)
* C.CCC(=N)C(C)C(C)=O, activation energy 104.6 ± 0.7 kcal/mol, reaction energy +12.7 ± 0.7 kcal/mol  (loss of methane)


CN(N)NCO
* C/N=N/CO.N, activation energy 53.0 ± 2.0 kcal/mol, reaction energy -12.0 ± 0.4 kcal/mol  (loss of ammonia)
* CN=N.NCO, activation energy 58.4 ± 0.4 kcal/mol, reaction energy -4.1 ± 0.4 kcal/mol
* C=NN(C)N.O, activation energy 58.8 ± 0.4 kcal/mol, reaction energy +7.8 ± 0.4 kcal/mol  (loss of water)
* C=O.CN(N)N, activation energy 74.9 ± 0.5 kcal/mol, reaction energy +21.0 ± 0.4 kcal/mol  (loss of formaldehyde)


C1[SiH2]S1.CC1=NNC1N
* CC1=N[NH+]([SiH2]C[S-])C1N, activation energy 7.0 ± 0.6 kcal/mol, reaction energy -3.1 ± 0.7 kcal/mol
* CC1=N[NH+](C[SiH2][S-])C1N, activation energy 35.0 ± 0.7 kcal/mol, reaction energy -22.8 ± 0.6 kcal/mol